Easiest reactions found, calculated (gas phase, no zero-point energy; products apart; closed-shell steps only)

reaction, barrier, reaction energy (kcal/mol)
CCCN(CC)OCl -> CC/C=[N+](\[O-])CC.Cl | 7.5 ± 0.6 | -20.4 ± 0.6
CCCN(CC)OCl -> CC/C=N/CC.OCl | 55.2 ± 0.6 | -8.4 ± 0.6
C[C@@H]1SC[C@]1(O)S -> CC1SCC1=S.O | 42.3 ± 0.5 | 10.7 ± 0.5
C[C@@H]1SC[C@]1(O)S -> C[C@@H](S)[C@@]1(O)CS1 | 51.7 ± 0.5 | -1.5 ± 0.5
C[C@@H]1SC[C@]1(O)S -> CC1SC=C1O.S | 61.9 ± 0.5 | 23.1 ± 0.5
C[C@@H]1SC[C@]1(O)S -> CSC(C)C(O)=S | 70.6 ± 0.5 | -11.1 ± 0.5
C[C@@H]1SC[C@]1(O)S -> CSC(C)C(=O)S | 75.6 ± 0.5 | -13.1 ± 0.5
C[C@@H]1SC[C@]1(O)S -> CCSCC(=O)S | 76.7 ± 0.5 | -12.5 ± 0.5
CC[C@@]1(SC)C[C@H]2C[C@@H]1C2 -> C=CCC(C=C)(CC)SC | 61.8 ± 2.1 | 9.3 ± 0.7
CC[C@@]1(SC)C[C@H]2C[C@@H]1C2 -> CC[C@]1(SC)C=C[C@@H](C)C1 | 68.2 ± 2.1 | -13.1 ± 0.7
CC[C@@]1(SC)C[C@H]2C[C@@H]1C2 -> CC[C@]1(SC)C=C[C@H](C)C1 | 70.2 ± 2.1 | -13.1 ± 0.7
CC[C@@]1(SC)C[C@H]2C[C@@H]1C2 -> CC[C@H](C[C@@H]1C=CC1)SC | 109.9 ± 0.7 | 15.1 ± 0.7